Reactions found by calculation (electronic energies, gas phase; reactants and products apart; closed-shell steps only)

C[C@@H:2]1[C@H](O)[C@@H]1O.NSCOC#[CH:1]>>C[C@:2]1([CH2:1][C]OCSN)[C@H](O)[C@@H]1O
broken C2–H3; formed C1–C2, C1–H3
barrier 55.1 ± 0.8 kcal/mol; ΔE -3.6 ± 0.8 kcal/mol

* * *

CC(C)N(C)[CH:1](C=[O:2])[CH2:3][SH:4]>>CC(C)N(C)/[CH:1]=C/[OH:2].[CH2:3]=[S:4]
broken C1–C3, S4–H5; formed O2–H5
barrier 43.4 ± 0.7 kcal/mol; ΔE 32.1 ± 0.7 kcal/mol

CC(C)N(C)[CH:1]([CH:2]=O)[CH2:3]S>>CC(C)N(C)/[CH:1]=[CH:3]\S.O=[CH2:2]
broken C1–C2, C3–H4; formed C2–H4
barrier 67.9 ± 0.7 kcal/mol; ΔE 25.2 ± 0.7 kcal/mol

CC(C)N(C)C(C[SH:3])[CH:1]=[O:2]>>CC(C)N(C)C1C[S:3][O:2][CH2:1]1
broken S3–H4; formed C1–H4, O2–S3
barrier 92.1 ± 0.7 kcal/mol; ΔE 9.6 ± 0.7 kcal/mol

* * *

C/[CH:1]=[N:2]/[CH:3](C)N=[O:4]>>C/[CH:3]=N/[OH:4].C[C:1]#[N:2]
broken C1–H5, N2–C3; formed O4–H5
barrier 36.1 ± 0.5 kcal/mol; ΔE -16.4 ± 0.5 kcal/mol

C/C=N/[CH:1](C)[N:2]=O>>C/C=N/[C:1](C)=[NH+:2]\[O-]
broken C1–H3; formed N2–H3
barrier 40.6 ± 0.5 kcal/mol; ΔE -9.9 ± 0.5 kcal/mol

C/[CH:1]=N/[CH:2](C)[N:3]=[O:4]>>C[CH:1]1N=[C:2](C)[NH:3][O:4]1
broken C2–H5; formed C1–O4, N3–H5
barrier 41.9 ± 0.5 kcal/mol; ΔE -26.7 ± 0.5 kcal/mol

C/C=N/[CH:1](C)[N:2]=O>>C/C=N/[C:1](C)=[NH+:2]/[O-]
broken C1–H3; formed N2–H3
barrier 42.8 ± 0.5 kcal/mol; ΔE -14.0 ± 0.5 kcal/mol

C/C=N/[CH:1](C)N=[O:2]>>C/C=N/[C:1](C)=N/[OH:2]
broken C1–H3; formed O2–H3
barrier 63.8 ± 0.5 kcal/mol; ΔE -20.5 ± 0.5 kcal/mol

* * *

C[CH:3](/N=[N:4]/CCl)[CH2:2][CH3:1]>>C/[CH:3]=N/[NH:4]CCl.[CH2:1]=[CH2:2]
broken C1–H5, C2–C3; formed N4–H5
barrier 52.3 ± 0.6 kcal/mol; ΔE 21.9 ± 0.6 kcal/mol

CC[CH:1](C)/N=N/[CH2:2][Cl:3]>>CC/[C:1](C)=N\N=[CH2:2].[ClH:3]
broken C1–H4, C2–Cl3; formed Cl3–H4
barrier 60.3 ± 0.6 kcal/mol; ΔE 6.8 ± 0.6 kcal/mol

CCC(C)/[N:1]=N/[CH2:2]Cl>>CCC(C)[NH:1]/N=[CH:2]/Cl
broken C2–H3; formed N1–H3
barrier 62.5 ± 0.6 kcal/mol; ΔE 0.4 ± 0.6 kcal/mol

CC[CH:1](C)/N=[N:2]/CCl>>CC/[C:1](C)=N/[NH:2]CCl
broken C1–H3; formed N2–H3
barrier 69.7 ± 0.6 kcal/mol; ΔE -7.9 ± 0.6 kcal/mol

CC[CH:1](C)/N=[N:2]/CCl>>CC/[C:1](C)=N\[NH:2]CCl
broken C1–H3; formed N2–H3
barrier 70.2 ± 0.6 kcal/mol; ΔE -7.2 ± 0.6 kcal/mol

* * *

C/C=C1\NC[C@@H:1]2[O:2][C@H:3]12>>C/C=C1\NC[C:1](=[O:2])[CH2:3]1
broken C1–H4, O2–C3; formed C3–H4
barrier 50.5 ± 2.1 kcal/mol; ΔE -24.4 ± 0.6 kcal/mol

C/C=C1\NC[C@@H:1]2[O:2][C@H:3]12>>C/C=C1\NC[CH2:1][C:3]1=[O:2]
broken C1–O2, C3–H4; formed C1–H4
barrier 63.8 ± 2.1 kcal/mol; ΔE -27.2 ± 0.6 kcal/mol

C/C=C1\N[CH2:1][C@H:2]2[C@@H]1[O:3]2>>C/C=C1\N[CH:1]=[CH:2]C1[OH:3]
broken C1–H4, C2–O3; formed O3–H4
barrier 65.2 ± 0.6 kcal/mol; ΔE -13.6 ± 0.6 kcal/mol

C(=C1/NC[C@@H]2[O:2][C@H:3]12)/[CH3:1]>>C(C1=[CH:3]C([OH:2])CN1)=[CH2:1]
broken C1–H4, O2–C3; formed O2–H4
barrier 67.0 ± 0.6 kcal/mol; ΔE -13.3 ± 0.6 kcal/mol

C/[CH:1]=[C:2]1/[C@H]2O[C@H]2C[NH:3]1>>C[C@@H:1]1[C@@H:2]2[C@H]3O[C@H]3C[N:3]12
broken N3–H4; formed C1–N3, C2–H4
barrier 74.4 ± 0.6 kcal/mol; ΔE 16.2 ± 0.6 kcal/mol

* * *

CC/[CH:1]=[C:2](/Cl)Br.C[SiH2]C([NH2:3])=[S:4]>>CC[C@H:1]([C@H:2](Cl)Br)[S:4]C([SiH2]C)=[NH:3]
broken N3–H5; formed C1–S4, C2–H5
barrier 30.0 ± 0.8 kcal/mol; ΔE -12.0 ± 0.8 kcal/mol

C[CH2:1]/C=[C:2](/Cl)Br.C[SiH2][C:3](N)=[S:4]>>C[SiH2][C@:3](N)([C@@:2](Cl)(Br)/C=[CH:1]/C)[SH:4]
broken C1–H5; formed C2–C3, H5–S4
barrier 35.7 ± 0.8 kcal/mol; ΔE -3.7 ± 0.8 kcal/mol

CC/[CH:1]=[C:2](/Cl)Br.C[SiH2:3]C(N)=[S:4]>>CC[CH2:1][C:2](Cl)(Br)[S:4]/C(N)=[SiH:3]\C
broken Si3–H5; formed C1–H5, C2–S4
barrier 40.0 ± 0.8 kcal/mol; ΔE 11.3 ± 0.8 kcal/mol

CC/[CH:1]=[C:2](/Cl)Br.C[SiH2:3]C(N)=S>>CC[CH2:1][C@:2](Cl)(Br)[Si@@H:3](C)C(N)=S
broken Si3–H4; formed C1–H4, C2–Si3
barrier 53.2 ± 0.8 kcal/mol; ΔE -35.4 ± 0.8 kcal/mol